Computed reactions and barriers (gas phase, no zero-point energy; reactants and products apart; ±2 kJ/mol)

COC(F)C(=[O:1])[NH:2]S>>COC(F)/C([OH:1])=[N:2]\S
broken N2-H3; formed O1-H3
energy change 44 kJ/mol, activation energy 193 kJ/mol

COC(F)C(=[O:1])[NH:2][SH:3]>>COC(F)C([O:1][SH:3])=[NH:2]
broken N2-S3; formed O1-S3
energy change 78 kJ/mol, activation energy 198 kJ/mol

O=C(NS)[CH:3]([O:2][CH3:1])[F:4]>>O=C(NS)[CH:3]=[O:2].[CH3:1][F:4]
broken C1-O2, C3-F4; formed C1-F4
energy change 53 kJ/mol, activation energy 318 kJ/mol

---

C[C:1](NCN)=[O:2].N[OH:3]>>C[C:1](NCN)([OH:2])[O:3]N
broken O3-H4; formed C1-O3, O2-H4
energy change 13 kJ/mol, activation energy 140 kJ/mol

C[C:2](=O)[NH:1]CN.O[NH2:3]>>C[C:2](=O)[NH:3]O.NC[NH2:1]
broken N1-C2, N3-H4; formed N1-H4, C2-N3
energy change 16 kJ/mol, activation energy 174 kJ/mol

C[C:1](NCN)=[O:2].O[NH2:3]>>C[C:1](NCN)([OH:2])[NH:3]O
broken N3-H4; formed C1-N3, O2-H4
energy change 21 kJ/mol, activation energy 190 kJ/mol

NCN[C:1](=O)[CH3:2].N[OH:3]>>NCN[C:1](=O)[O:3]N.[CH4:2]
broken C1-C2, O3-H4; formed C1-O3, C2-H4
energy change -34 kJ/mol, activation energy 340 kJ/mol